Calculated reaction energies (gas phase, electronic energies; products apart; closed-shell steps only; from a machine-learned potential, ±0.4 kcal/mol)

product, reaction energy (kcal/mol)

**C=CC(C)(C)C(C)(C)CC**
CC=C(C)C.CC=C(C)C	13.7
CC1CCC(C)(C)C1(C)C	-19.5
CC1(C)CCCCC1(C)C	-23.9